Loss of dimethylamine, calculated barrier and reaction energy (gas phase, no zero-point energy; products apart; closed-shell steps only; from a machine-learned potential)

barrier, reaction energy in kcal/mol
- CN(C)C1CCN1 → C1=NCC1.CNC: 59.4 ± 0.5, +20.8 ± 0.5
- CNCC/C(F)=C(\S)C=N → C=C(F)C(=S)C=N.CNC: 66.0 ± 2.1, +28.1 ± 0.7
- CCC(O)(F)CNC → CCC(=O)F.CNC: 85.8 ± 0.6, +10.4 ± 0.6
- CCN(O)CNC → CCN=O.CNC: 102.2 ± 0.5, +25.3 ± 0.5